Calculated reactions, lowest barriers found (gas phase, no zero-point energy; reactants and products apart; from a machine-learned potential, ±0.4 kcal/mol)

reaction, barrier, reaction energy (kcal/mol)
C=CCCF.F >> CC(F)CCF  42.0  -17.8
C=CCCF.F >> FCCCCF  49.9  -13.8
C=CCCF.S >> CC(S)CCF  46.6  -23.0
C=CCCF.S >> FCCCCS  49.1  -20.5
C=CCCF.S >> C=CCCS.F  61.6  -8.5